Calculated reactions, lowest barriers found (gas phase, electronic energies; relative to separate molecules; products apart, ions in contact; closed-shell steps only)

product, barrier, reaction energy (kJ/mol)

O=C1O[C@H]2C[C@@H]1C=N2
C1=CN=CC1.O=C=O	113 ± 2	-50 ± 2
[C-]#[N+]C1CCC(=O)O1	269 ± 3	26 ± 2
OC1=C2C=NC(C2)O1	349 ± 2	280 ± 2
C=C1CC(C)(Br)CCN1N
Br.C=C1C=C(C)CCN1N	189 ± 3	73 ± 3
C=C1CC(C)=CC[NH+]1N.[Br-]	226 ± 3	44 ± 3
NCC(O)[SiH3].O=C(O)O
NCC(O)[SiH2]OC(O)O	175 ± 3	-124 ± 3
OC([SiH3])CNC(O)(O)O	175 ± 3	14 ± 3
NCC([SiH3])OC(O)(O)O	176 ± 3	6 ± 3
O.O=C(O)NCC(O)[SiH3]	184 ± 3	-37 ± 3
NCC(O)[SiH2]O.O=CO	210 ± 3	-104 ± 3
NCC([SiH3])OC(=O)O.O	213 ± 3	-13 ± 3
OC(C#CF)C1=NOC1
C=O.N#CC(O)C#CF	157 ± 9	-126 ± 3
C#CF.O=CC1=NOC1	303 ± 3	52 ± 3
C=C(N)CCCl.C=C1C=CC1=O
C=C1C=CC1(O)CC(=N)CCCl	68 ± 4	-59 ± 4
C=C1C=CC1(O)C/C(N)=C\CCl	104 ± 4	-50 ± 4
N[C@]1(CCCl)CC2=C[C@H](C1)C2=O	127 ± 4	45 ± 4
CC1(CC(=N)CCCl)C=CC1=O	149 ± 4	-121 ± 4
CC(C)[C@@H]1C[C@H](C)C1
C=CC.C=CC(C)C	290 ± 8	95 ± 1
CC[C@H](C)C#C[C@H](C)F
C=C.CC=C=CC(C)F	247 ± 3	107 ± 3
C=CC#CC(C)CC.F	252 ± 3	48 ± 3
CC=C=C=C(C)CC.F	285 ± 3	72 ± 3
CC[C@H](C)C1=C(F)[C@H]1C	324 ± 9	101 ± 3
C#CC(C)CC.C=CF	471 ± 3	117 ± 3
CC[C@H]1C(=O)[C@H](C)CN1C
C=C.CC1CN(C)C=C1O	266 ± 3	177 ± 3
C/C=C/C(=O)C(C)CNC	297 ± 3	59 ± 3
CCC1C(O)=C(C)CN1C	333 ± 3	51 ± 3